Calculated reactions (electronic energies, gas phase)

reactant: NN1CSC1
product: C=[N+](N)C[S-]
barrier: 124 ± 2 kJ/mol

reactant: NN1CSC1
product: C=NN.C=S
barrier: 180 ± 9 kJ/mol

reactant: NN1CSC1
product: NCN1CS1
barrier: 234 ± 2 kJ/mol

reactant: CN1C=C1C#CC(S)=C=O
product: C/N=C\C#CC1=C(S)C1=O
barrier: 39 ± 3 kJ/mol

reactant: CN1C=C1C#CC(S)=C=O
product: CN1C2=C=C=C(S)C(=O)C21
barrier: 198 ± 3 kJ/mol

reactant: CN1C=C1C#CC(S)=C=O
product: CN1C=C1C#CC1SC1=O
barrier: 201 ± 3 kJ/mol

reactant: CN1C=C1C#CC(S)=C=O
product: CN1C2=C=C3C(S)=C3OC21
barrier: 269 ± 3 kJ/mol

reactant: CCC1=CSC1(N)Cl
product: CC/C(C=S)=C(\N)Cl
barrier: 70 ± 2 kJ/mol

reactant: CCC1=CSC1(N)Cl
product: CC/C(C=S)=C(/N)Cl
barrier: 77 ± 2 kJ/mol

reactant: CCC1=CSC1(N)Cl
product: CCC1=CSC1=N.Cl
barrier: 101 ± 2 kJ/mol

reactant: CCC1=CSC1(N)Cl
product: CCC1=C(N)SC1Cl
barrier: 145 ± 2 kJ/mol

reactant: CCC1=CSC1(N)Cl
product: C#CCC.NC(=S)Cl
barrier: 304 ± 2 kJ/mol

reactant: N#CO[C@H](O)[C@H]1CC1=S
product: N=C=O.O=CC1CC1=S
barrier: 65 ± 3 kJ/mol

reactant: N#CO[C@H](O)[C@H]1CC1=S
product: O=C=NS[C]C/C=C/O
barrier: 125 ± 3 kJ/mol

reactant: N#CO[C@H](O)[C@H]1CC1=S
product: N#CO.O=CC1CC1=S
barrier: 131 ± 3 kJ/mol

reactant: N#CO[C@H](O)[C@H]1CC1=S
product: N=C=O.O/C=C1\CC1=S
barrier: 138 ± 3 kJ/mol

reactant: N#CO[C@H](O)[C@H]1CC1=S
product: N#CO/C(O)=C/CC=S
barrier: 232 ± 3 kJ/mol